Ring opening: 13 computed examples (gas phase, no zero-point energy; closed-shell steps only; from a machine-learned potential)

barrier in kJ/mol
CCC#CCC1=C(O)CO1 → C=C(O)C(=O)CC#CCC: 132 ± 2
C[C@@H]1N2OP[C@]12Br → CC1[N-]O[PH+]=C1Br: 97 ± 9
OCOC1NO1 → [O-]/[NH+]=C/OCO: 178 ± 2
NC1=C(CC=O)ON1 → N=C(N)C(=O)CC=O: 71 ± 9
C[C@@H](N)N1N[C@@H]1C → C[CH-]/[NH+]=N/C(C)N: 192 ± 2
CNC(=N)C1CC=C1N → C=C/C(N)=C/C(=N)NC: 139 ± 3
NC#C/N=N/C(=O)C1NCS1 → NC#C/N=N/C(=O)/C=[NH+]/C[S-]: 131 ± 9
N#C[C@@]12C=C[C@@H]1CC2 → N#CC1=CC=CCC1: 138 ± 9
SNC1=CCN1 → C=CC(=N)NS: 116 ± 2
C=C1C=NC1C → C=C=C/N=C/C: 158 ± 2
COC(C)N1NO1 → COC(C)/N=[NH+]/[O-]: 134 ± 9
NC1(Br)CNO1 → [NH2+]=C(Br)CN[O-]: 192 ± 9
O=C(O)C1(F)NO1 → O=C(O)/C(F)=[NH+]\[O-]: 189 ± 2